[1,3] shift of a group, calculated (electronic energies, gas phase; closed-shell steps only; from a machine-learned potential)

(barrier, reaction energy; kcal/mol)
C#CC(C)N=O → CC=C=CN=O: 28.7 ± 2.1, -4.8 ± 0.4
CC(=O)NC(CN(C)C)N=O → CC(=N)OC(CN(C)C)N=O: 71.8 ± 0.8, 18.2 ± 0.8
CCCC(=C=O)CCl → C=C(CCC)C(=O)Cl: 34.5 ± 0.6, -12.7 ± 0.6
BOC1(C)CO1 → CC1=[O+]C[BH2-]O1: 34.4 ± 0.4, -16.1 ± 0.4
BCC#N → BN=C=C: 22.4 ± 0.3, -1.8 ± 0.3
C=C1ONCC1(C)F → CC1(F)CNCC1=O: 35.7 ± 2.1, -41.6 ± 0.6